Isomers, calculated energies in kcal/mol (gas phase, electronic energies; best shapes found; machine-learned potential, ±0.6 kcal/mol)

O/N=C(/CCCl)C1CO1 < O=N/C(=C\CO)CCCl < ON/C(=C\CCl)C1CO1
0, 3, 14